Isomers, calculated energies in kJ/mol (gas phase, no zero-point energy; best shapes found; machine-learned potential)

COC1=C(O)C(=O)C(C)(C)O1  0
COC1OC(C)(C)C(=O)C1=O  47 ± 2
C=C(C)C(=O)C(=O)C(O)OC  65 ± 2
CC1(C)OC2OCOC2=C1O  96 ± 2
C=C(C)OC(OC)C(=O)C=O  137 ± 2
C=C(C)OC(OC)C(O)=C=O  189 ± 2

---

BOC(Cl)N(N)C=C  0
BOC(Cl)[N+](=N)[CH-]C  79 ± 2
[BH3-]O/C(Cl)=[N+](\N)C=C  117 ± 2

---

BrC1CCCC1  0
C=CCC(C)Br  64 ± 2
C=CC(C)CBr  69 ± 2
C=CCCCBr  71 ± 2
C[C@H]1C[C@H]1CBr  92 ± 2

---

O=NOC(Br)CCCO  0
O=[N+]([O-])C(Br)CCCO  14 ± 3
[O-]/[N+](O)=C(\Br)CCCO  68 ± 3

---

C=C(O)/C=C(/C)C=O  0
C/C(C=O)=C/C1CO1  88 ± 1
CC(=C/O)/C=C1/CO1  138 ± 1
C[C@]1(C=O)C[C@]12CO2  145 ± 1
CC1=C[C@]2(CO2)[C@@H]1O  149 ± 1

---

CC(=O)CC(Br)S(C)=O  0
C=C(O)CC(Br)S(C)=O  48 ± 3
[CH2-][S+]1OC(C)(O)CC1Br  94 ± 3
CC(=O)C[C-](Br)[S+](C)O  102 ± 3
[CH2-][S+](O)C(Br)CC(C)=O  127 ± 3
C[S+]1OC(C)(O)C[C-]1Br  151 ± 3

---

CCC1CC(C)=CS1  0
CCC/C=C(/C)C=S  67 ± 2
C/C=C/CC(C)C=S  91 ± 2
CC/C=C/C(C)C=S  91 ± 2
CC/C=C\C(C)C=S  95 ± 2
CC[C@H]1C[C@@H](C)[C]S1  181 ± 2

---

C#CCCBr  0
CC=C=CBr  2 ± 1
C#CC(C)Br  4 ± 1
CC1C=C1Br  89 ± 1

---

CCOC(=S)C(=O)S  0
OC1=C(SS)OCC1  34 ± 2
CCOC(=C=O)SS  102 ± 2
CCOC1=C(O)S1=S  247 ± 2

---

C=C1COC(Cl)C1  0
C=C(/C=C/Cl)CO  45 ± 2
C=C(/C=C\Cl)CO  53 ± 2
C=C1COC1CCl  98 ± 2
ClC[C@]12CO[C@H]1C2  145 ± 2